BrC1=CC1 with 6 partners: lowest calculated barriers found (electronic energies, gas phase; relative to separate molecules; machine-learned potential)

hydrazine: N[NH2+]C1(Br)[CH-]C1, barrier 14.9 ± 0.4 kcal/mol, ΔE +12.4 ± 0.4 kcal/mol
imidazole: Br[C@]12C[C@H]1[C@H]1N=C[C@@H]2N1, barrier 16.7 ± 0.6 kcal/mol, ΔE -24.0 ± 0.6 kcal/mol
pyridine: Br[C@]12C[C@H]1[C@@H]1C=C[C@H]2N=C1, barrier 19.4 ± 0.7 kcal/mol, ΔE -29.3 ± 0.7 kcal/mol
ammonia: [NH3+]C1C[C-]1Br, barrier 29.2 ± 0.3 kcal/mol, ΔE +22.5 ± 0.4 kcal/mol
methanethiol: CSC1(Br)CC1, barrier 35.2 ± 2.0 kcal/mol, ΔE -51.5 ± 0.4 kcal/mol
hydrogen fluoride: FC1(Br)CC1, barrier 44.0 ± 0.3 kcal/mol, ΔE -36.5 ± 0.3 kcal/mol